Calculated relative energies of isomers, kcal/mol (electronic energies, gas phase; best shapes found; ±0.6 kcal/mol)

C[N+]1=C(F)C([O-])=NC1 < CN1C[N+]([O-])=C=C1F < CN1CN2OC2=C1F < [CH2-][N+]1=C(/C(F)=N/C)O1
0, 69, 95, 100